Computed reactions, easiest found (gas phase, electronic energies; products apart, ions in contact; ±0.7 kcal/mol)

reactant: CC(=O)OC([O-])(F)CS(C)=O
product: CC(=O)[O-].[CH2-][S+](O)CC(=O)F
reaction energy: 33 kcal/mol
barrier: 51 kcal/mol

reactant: CC(=O)OC([O-])(F)CS(C)=O
product: CC(=O)OC(=O)CS[O-].CF
reaction energy: 19 kcal/mol
barrier: 70 kcal/mol

reactant: CCSC(=N)/C(N)=N/CF
product: C=NC(=N)C(=N)SCC.F
reaction energy: 22 kcal/mol
barrier: 27 kcal/mol

reactant: CCSC(=N)/C(N)=N/CF
product: CCSC(=[NH2+])C(=N)[N-]CF
reaction energy: 28 kcal/mol
barrier: 29 kcal/mol

reactant: CCSC(=N)/C(N)=N/CF
product: C=C.NC(=S)/C(N)=N/CF
reaction energy: 13 kcal/mol
barrier: 44 kcal/mol

reactant: CCSC(=N)/C(N)=N/CF
product: CCNC(=S)/C(N)=N/CF
reaction energy: -12 kcal/mol
barrier: 64 kcal/mol